Calculated reaction energies (gas phase, no zero-point energy; relative to separate molecules; products apart, ions in contact; ±2 kJ/mol)

# COC(=O)NC(=S)N[SiH3]
- COC(=O)/N=C(/S)N[SiH3]: ΔE 74 kJ/mol  ([1,3] hydrogen shift)
- CO/C(O)=N\C(=S)N[SiH3]: ΔE 109 kJ/mol  ([1,3] hydrogen shift)
- CO.O=C=NC(=S)N[SiH3]: ΔE 138 kJ/mol  (loss of methanol)
- COC(N)=O.[SiH3]N=C=S: ΔE 52 kJ/mol
- COC1(O)NC(=S)N1[SiH3]: ΔE 162 kJ/mol
# CC(C)NC(N)=S
- CC(C)/N=C(\N)S: ΔE 64 kJ/mol  ([1,3] hydrogen shift)
- CC(C)NC(=N)S: ΔE 55 kJ/mol  ([1,3] hydrogen shift)
- CC(C)/N=C(/[NH3+])[S-]: ΔE 118 kJ/mol  ([1,3] hydrogen shift)
- CC(C)[NH2+]C(=N)[S-]: ΔE 114 kJ/mol  ([1,3] hydrogen shift)
- C=CC.N=C(N)S: ΔE 146 kJ/mol  (loss of propene)
- CC(C)SC(=N)N: ΔE 38 kJ/mol  ([1,3] shift of a group)
- C.C/C=N/C(N)=S: ΔE 86 kJ/mol  (loss of methane)
# C1=CCNNC=1.NN1[C@@H](O)[C@@H]1Cl
- NN1[C@@H](Cl)[C@@H]1O[C@@H]1C=CCNN1: ΔE -217 kJ/mol
# COCO/C(Cc1ccco1)=[S+]\C
- C=O.CSC(=O)CC1=[O+]C(C)C=C1: ΔE -33 kJ/mol  (loss of formaldehyde)